Reactions found by calculation (gas phase, no zero-point energy)

C/C=C1/[C:1][NH:2][N:3]1C>>C/C=C1/[C:1](=[NH:2])[N:3]1C
broken N2–N3; formed C1–N3
barrier 23.3 ± 2.2 kcal/mol, energy change -40.5 ± 0.5 kcal/mol